Calculated relative energies of isomers, kcal/mol (gas phase, no zero-point energy; best shapes found)

C[C@@H]1CS[C@H](C)C(=O)C1(C)C < C=C(C)C(C)(C)C(=O)C(C)S < C=C(C)C(C)(C)[C@@]1(O)S[C@@H]1C < C=C(C)C(C)(C)/C(O)=C(\C)S
0.0, 16.4 ± 0.8, 25.5 ± 0.8, 26.6 ± 0.8

CC(C)(CCl)C[SiH]=O < CC(C)(CCl)C[O+]=[SiH-] < CC(C)(CCl)C1O[SiH2]1 < CC(C)(CCl)C1[OH+][SiH-]1 < CC(C)(/C=[O+]/[SiH2-])CCl
0.0, 18.6 ± 0.6, 20.8 ± 0.6, 51.6 ± 0.6, 56.7 ± 2.1

O=C(Br)/C=C\SC(F)=S < FC1(Br)C=CSC(=S)O1 < FC1C=C(Br)OC(=S)S1 < F[C@@H]1[C@@H]2SC(=S)O[C@]12Br
0.0, 2.4 ± 0.6, 9.5 ± 0.6, 20.4 ± 0.6

NC1(Cl)CCC(=O)O1 < N=C(Cl)CCC(=O)O < N=CC(Cl)CC(=O)O < OC1(O)CCC(Cl)=N1 < OC1(O)CC=C(Cl)N1 < N=C(Cl)CC=C(O)O
0.0, 3.4 ± 0.6, 10.1 ± 0.6, 12.3 ± 0.6, 21.4 ± 0.6, 29.3 ± 0.6